Computed reactions, easiest found (gas phase, electronic energies; relative to separate molecules; products apart, ions in contact; closed-shell steps only)

C1=CCSCC1.FC1=CN=CC1
→ F[C@@]12C=N[C@@H](C1)[C@@H]1CCSC[C@@H]12: energy change -34.5 ± 0.8 kcal/mol, barrier 17.8 ± 0.9 kcal/mol  ([4+2] cycloaddition)
→ F[C@@]12C=N[C@@H](C1)[C@H]1CCSC[C@H]12: energy change -34.4 ± 0.8 kcal/mol, barrier 17.9 ± 0.8 kcal/mol  ([4+2] cycloaddition)
→ F[C@@]12C=N[C@@H](C1)[C@H]1CSCC[C@H]12: energy change -34.3 ± 0.8 kcal/mol, barrier 18.1 ± 0.8 kcal/mol  ([4+2] cycloaddition)
→ FC1=CC=NC1C1CCSCC1: energy change -30.2 ± 0.8 kcal/mol, barrier 30.5 ± 0.9 kcal/mol  (addition)
→ FC1=CC=N[C@@H]1[C@@H]1CCCSC1: energy change -29.5 ± 0.8 kcal/mol, barrier 32.3 ± 0.8 kcal/mol  (addition)
→ C1=CCC[S+]=C1.FC1=C[N-]CC1: energy change 30.2 ± 2.2 kcal/mol, barrier 36.6 ± 0.8 kcal/mol  (hydrogen transfer between molecules)
→ F[C@@]1([C@H]2C=CCSC2)C=NCC1: energy change -27.4 ± 0.8 kcal/mol, barrier 46.8 ± 2.2 kcal/mol  (addition)

COC(C)CCF
→ C=CC(C)OC.F: energy change 13.7 ± 0.5 kcal/mol, barrier 63.0 ± 0.5 kcal/mol  (loss of hydrogen fluoride)
→ C/C=C/CF.CO: energy change 18.7 ± 0.5 kcal/mol, barrier 67.9 ± 0.5 kcal/mol  (loss of methanol)
→ CC1CC[O+]1C.[F-]: energy change 61.0 ± 0.5 kcal/mol, barrier 84.7 ± 0.5 kcal/mol  (loss of fluoride)
→ C.CO/C=C/CF: energy change 19.5 ± 0.5 kcal/mol, barrier 92.8 ± 2.1 kcal/mol  (loss of methane)
→ C=C(C)OC.CF: energy change 20.8 ± 0.5 kcal/mol, barrier 96.4 ± 2.1 kcal/mol  (loss of fluoromethane)